Isomers, calculated energies in kcal/mol (electronic energies, gas phase; best shapes found; ±0.5 kcal/mol)

C=C/C=C/CO[SiH3]  0.0
C1C[C@@H]2OC[C@@H]2[SiH2]1  9.2
C[C@H]1[SiH2][C@H]2CO[C@H]21  29.2
C=C[C@@H]1OC[C@@H]1[SiH3]  35.2

---

CCP(C)Cl  0.0
CP(C)CCl  17.1
C=P(C)(C)Cl  20.0

---

CC(=O)/[O+]=C(\C)C(C)(C)C  0.0
CC(=[OH+])OC1(C)CC1(C)C  8.4
C=C(O)/[O+]=C(\C)C(C)(C)C  19.1

---

CC1(Cl)CNCC(=O)O1  0.0
C[C@@]1(O)CN[C@H](Cl)C1=O  8.1
CC(=O)CNCC(=O)Cl  8.7
CC1(OCl)CNCC1=O  54.6